Ring closure (ring of 5), calculated reaction energy and barrier (gas phase, electronic energies; closed-shell steps only)

(reaction energy, barrier; kJ/mol)
CC(=C/N=O)/C=[N+](/C)[O-] → CC1=CN(C)OC1N=O: 2 ± 9, 141 ± 9
CN(C#CO)/C(F)=C/[SiH3] → C[N+]1=C(F)C([SiH3])C(O)=[C-]1: -22 ± 3, 117 ± 3
BrC#CN1NC12CN2 → BrC1=[C-]N2NC23C[NH+]13: 173 ± 2, 178 ± 2
C=CSC(F)=C=O → [O-]C1=C(F)[S+]=CC1: -3 ± 3, 96 ± 2
C=Nc1occc1C → CC1=CC2CN=C1O2: 294 ± 2, 356 ± 3